Reactions found by calculation (gas phase, no zero-point energy; products apart; closed-shell steps only; from a machine-learned potential, ±0.03 eV)

reactant: C[C@@H](S)[C@H:2]([CH2:1]C)[O:3]CCl
product: CC(S)/[CH:2]=[CH:1]/C.ClC[OH:3]
bonds: broken C1-H4, C2-O3; formed O3-H4
barrier: 2.75 eV
reaction energy: 0.68 eV

reactant: CC[C@H](OCCl)[C@@H:1]([CH3:2])[SH:3]
product: CCC(OCCl)[CH:1]=[CH2:2].[SH2:3]
bonds: broken C1-S3, C2-H4; formed S3-H4
barrier: 3.13 eV
reaction energy: 0.91 eV

reactant: CC[C@H:1](OCCl)[C@@H:2](C)[SH:3]
product: CC/[C:1](OCCl)=[CH:2]/C.[SH2:3]
bonds: broken C1-H4, C2-S3; formed S3-H4
barrier: 3.15 eV
reaction energy: 0.99 eV

reactant: CC[C@H:1](OCCl)[C@@H:2](C)[SH:3]
product: CC[CH2:1]OCCl.C[CH:2]=[S:3]
bonds: broken C1-C2, S3-H4; formed C1-H4
barrier: 3.51 eV
reaction energy: 1.02 eV

reactant: CC[C@H](OCCl)[C@@H:1]([CH3:2])[SH:3]
product: CCC(OCCl)[CH2:1][CH2:2][SH:3]
bonds: broken C1-S3, C2-H4; formed C1-H4, C2-S3
barrier: 4.31 eV
reaction energy: 0.03 eV